Computed reactions and their energies (gas phase, electronic energies; reactants and products apart; ±0.8 kcal/mol)

N=C[C:3](N)([OH:4])[Cl:5].O=C[C:1]12C=[C:2]1O2 → N=C[C:3](N)=[O:4].O=C[C:1]1=C[CH:2]([Cl:5])O1 (exchange): broken C1-C2, C3-Cl5, O4-H6; formed C2-Cl5, C2-H6; energy change -76.0 kcal/mol

NC(O)(Cl)C=[NH:3].O=C[C:1]12C=[C:2]1O2 → N[C@@](O)(Cl)/C=[N:3]\[C@@H:2]1C=[C:1](C=O)O1 (two become one): broken C1-C2, N3-H4; formed C2-N3, C2-H4; energy change -70.9 kcal/mol

C1=C2OC12[CH:2]=[O:1].NC(O)(Cl)C=[NH:3] → N[C@@](O)(Cl)/C=[N:3]/[C@H:2]([C@]12C=C1O2)[OH:1] (addition): broken N3-H4; formed O1-H4, C2-N3; energy change -13.7 kcal/mol


OP([CH2:1]C(OCC1CC1)=[O:2])(=[O:3])[OH:4] → OP(/[CH:1]=C(/OCC1CC1)[OH:2])([OH:3])=[O:4] (rearrangement): broken C1-H5, O4-H6; formed O2-H6, O3-H5; energy change 15.0 kcal/mol

O=C(OCC1CC1)[CH2:1]P(O)(O)=[O:2] → O=C(OCC1CC1)[CH:1]=P(O)(O)[OH:2] ([1,3] hydrogen shift): broken C1-H3; formed O2-H3; energy change 28.8 kcal/mol

O=[P:3](O)([CH2:1]C(OCC1CC1)=[O:2])[OH:4] → O=[P:3](O)([OH+:2]C(OCC1CC1)=[CH2:1])[O-:4] (rearrangement): broken C1-P3, O4-H5; formed O2-P3, O2-H5; energy change 47.0 kcal/mol

O=[C:2](OCC1CC1)[CH2:1]P(O)(O)=[O:3] → O=[C:2](OCC1CC1)[O:3]P(O)(O)=[CH2:1] ([1,3] shift of a group): broken C1-C2; formed C2-O3; energy change 43.9 kcal/mol

O=C(CP(=O)(O)O)OC[CH:1]1[CH2:2][CH2:3]1 → O=C(CP(=O)(O)O)OC[C:1](=[CH2:2])[CH3:3] (rearrangement): broken C1-H4, C2-C3; formed C3-H4; energy change -7.4 kcal/mol

O=P(O)(O)C[C:1](=[O:2])[O:3][CH2:4]C1CC1 → C1CC1[CH:4]=[O:3].O=P(O)(O)C[C:1][OH:2] (fragmentation): broken C1-O3, C4-H5; formed O2-H5; energy change 80.4 kcal/mol


CO[C:1](CCCl)=[O:2].[OH2:3] → CO[C:1](CCCl)([OH:2])[OH:3] (addition): broken O3-H4; formed C1-O3, O2-H4; energy change 3.8 kcal/mol

C[O:2][C:1](=O)CCCl.[OH2:3] → C[OH:2].O=[C:1](CCCl)[OH:3] (exchange): broken C1-O2, O3-H4; formed C1-O3, O2-H4; energy change 4.5 kcal/mol

COC(=O)C[CH2:1][Cl:2].[OH2:3] → COC(=O)C[CH2:1][OH:3].[ClH:2] (exchange): broken C1-Cl2, O3-H4; formed C1-O3, Cl2-H4; energy change 4.1 kcal/mol

CO[C:2](=O)[CH2:1]CCl.[OH2:3] → CO[C:2](=O)[OH:3].ClC[CH3:1] (exchange): broken C1-C2, O3-H4; formed C1-H4, C2-O3; energy change -2.6 kcal/mol